Isomers, calculated energies in kcal/mol (gas phase, no zero-point energy; best shapes found; from a machine-learned potential)

OCC1(F)NCNS1 < NSC1(F)COCN1 < C=NC(F)(CO)SN < CN1S(=N)C1(F)CO
0.0, 3.9 ± 0.6, 11.2 ± 0.6, 48.2 ± 0.6

---

C/C=C(\F)OC=O < CC(F)C(=O)C=O < C[C@@H]1O[C@H]1C(=O)F < C[C@@H]1O[C@@H](F)C1=O < C[C@@H]1O[C@@H]2O[C@@]21F < [CH]OC(C)C(=O)F
0.0, 2.9 ± 0.5, 3.4 ± 0.5, 11.8 ± 0.5, 41.8 ± 0.5, 50.6 ± 0.5

---

NCC(Cl)(CN)N=O < NCC1(Cl)CNN1O < NCC(Cl)(C=[NH2+])N[O-]
0.0, 15.8 ± 0.6, 26.6 ± 2.1

---

C=C[SiH2]C(BN)CC < BNC(=C)[SiH2]CCC < C=C1[NH2+][BH2-]C(CC)[SiH2]1 < C#C[SiH2]C([BH2-][NH3+])CC < BC(CC)[SiH2]C(C)=N < [BH3-][NH2+]C(=C)/[SiH]=C/CC
0.0, 11.3 ± 0.6, 27.7 ± 0.6, 39.5 ± 0.6, 42.2 ± 0.6, 70.4 ± 0.6

---

CC/C(CCl)=N\O < CCC(Cl)/C=N/O < CCC(CCl)N=O < CC[C@@H]1[C@@H](Cl)N1O < CC/C=[N+](\O)[CH-]Cl
0.0, 1.9 ± 0.5, 17.7 ± 0.5, 26.0 ± 0.5, 51.2 ± 0.5

---

CC(=N)SC(=O)Br < CC1(Br)SNC1=O < C/C(=[NH+]\[S-])C(=O)Br < CC1(C(=O)Br)NS1 < C=C([NH2+][S-])C(=O)Br
0.0, 11.3 ± 0.5, 11.6 ± 0.5, 17.5 ± 0.5, 37.6 ± 0.5

---

NOCC(=O)C[SiH3] < NOC/C(O)=C/[SiH3] ≈ NO/C=C(\O)C[SiH3] < NO/C=C(/O)C[SiH3]
0.0, 8.4 ± 0.5, 8.4 ± 0.5, 12.1 ± 0.5

---

C=C1CC[C@@H](F)[C@H]1SC < C=C(CC)/C(=C\F)SC < CCC1=C(SC)C(F)C1 < CS/C(=C/F)C1(C)CC1 < C=[S+][C-](CF)C(=C)CC
0.0, 14.8 ± 0.6, 16.1 ± 0.6, 22.3 ± 0.6, 44.5 ± 0.6

---

CC1(O)C=CNN1 < CC1(O)CC=[NH+][N-]1 < C/C(O)=C/[CH-][NH+]=N < CC1(O)C[C]NN1
0.0, 10.8 ± 0.5, 13.6 ± 0.5, 26.7 ± 0.5

---

CC(C)=C/P=C\C#N < CC(C)=C1[N+]#CC[P-]1 < CC(C)=C=[PH]=CC#N < CC(C)=C1N=C=CP1 < C=C(C)C1=N[C]CP1 < CC1(C)[C@@H]2P[C@@]13N=C23
0.0, 49.8 ± 2.1, 50.4 ± 2.1, 60.4 ± 2.1, 61.6 ± 2.1, 105.8 ± 2.1